Calculated reactions, lowest barriers found (electronic energies, gas phase; relative to separate molecules; products apart, ions in contact)

product, barrier, reaction energy (kcal/mol)

Start: CC1CNC=C(N)O1
C=CC.N=CC(N)=O	46.3 ± 0.6	2.1 ± 0.6
CC1CNCC(=N)O1	61.2 ± 0.6	-5.5 ± 0.6
CC(O)CNC=C=N	67.1 ± 0.6	25.5 ± 0.6
C=CCN/C=C(/N)O	67.5 ± 0.6	11.7 ± 0.6

Start: CCCCNC(C)(O)OCN
CCCCNC(C)=O.NCO	50.2 ± 0.8	-4.7 ± 0.8
CCCC/N=C(\C)OCN.O	51.6 ± 0.8	6.1 ± 0.8
C=C(O)OCN.CCCCN	70.9 ± 0.8	23.2 ± 0.8

Start: C=CC(=C)C(=C)CCC
C=C(CCC)C1=CCC1	40.9 ± 0.4	4.6 ± 0.4
C=CC1=C(CCC)CC1	41.4 ± 0.4	3.0 ± 0.4

Start: CO.O=[N+]([O-])/C=C/S
COC(S)C[N+](=O)[O-]	42.6 ± 0.6	-19.0 ± 0.6
CO/C=C/S.O=NO	52.4 ± 0.6	-0.2 ± 0.6
C[OH+]/C=C\S.O=N[O-]	73.0 ± 0.6	70.3 ± 0.6